Lowest calculated barriers found (gas phase, no zero-point energy; products apart)

**CCSC(=N)SC(Cl)CC**
1. C=C.CCC(Cl)SC(N)=S; barrier 187 ± 3 kJ/mol, reaction energy 62 ± 3 kJ/mol
2. C/C=C\SC(=N)SCC.Cl; barrier 203 ± 3 kJ/mol, reaction energy 62 ± 3 kJ/mol
3. CCC(Cl)SC#N.CCS; barrier 271 ± 3 kJ/mol, reaction energy 62 ± 3 kJ/mol
4. C=C.CCC(Cl)SC(=N)S; barrier 300 ± 3 kJ/mol, reaction energy 110 ± 3 kJ/mol
5. CCSSC(Cl)CC.[C-]#[NH+]; barrier 350 ± 3 kJ/mol, reaction energy 97 ± 3 kJ/mol
6. CC=S.CCC(Cl)SC=N; barrier 363 ± 9 kJ/mol, reaction energy 116 ± 3 kJ/mol